Computed reactions and their energies (gas phase, electronic energies; reactants and products apart; closed-shell steps only)

# C1=C(c2cccs2)CC1.[CH2-][S+](C)C
- C[S+](C)CC1(c2cccs2)[CH-]CC1: ΔE = 27.1 ± 0.9 kcal/mol

# C=C(CO)C1(C)CC1
- CC1(C2(C)CO2)CC1: ΔE = 5.1 ± 0.3 kcal/mol
- C=C1COCCC1C: ΔE = -16.8 ± 0.3 kcal/mol

# C/C(O)=C(Br)\N=C/Cl
- Br.CC([O-])=C=[N+]=CCl: ΔE = 48.6 ± 0.6 kcal/mol
- C#[N+]/C(Br)=C(\C)[O-].Cl: ΔE = 48.1 ± 0.6 kcal/mol